Computed reactions, easiest found (electronic energies, gas phase; products apart; closed-shell steps only)

# COC(C)(OC)B(O)O
→ COC1(C)OCOB1O.[H][H]: activation energy 92 ± 1 kcal/mol, energy change 26 ± 1 kcal/mol
→ C=C(OC)OC.OBO: activation energy 103 ± 2 kcal/mol, energy change 31 ± 1 kcal/mol


# CCCC(N)(OC)OC
→ CCCC(=N)OC.CO: activation energy 46 ± 1 kcal/mol, energy change 8 ± 1 kcal/mol
→ CC/C=C(/N)OC.CO: activation energy 57 ± 1 kcal/mol, energy change 23 ± 1 kcal/mol
→ CCCC(=O)OC.CN: activation energy 71 ± 1 kcal/mol, energy change -8 ± 1 kcal/mol
→ CCCC(N)=O.COC: activation energy 74 ± 1 kcal/mol, energy change -5 ± 1 kcal/mol
→ CCC.COC(=N)OC: activation energy 88 ± 1 kcal/mol, energy change 8 ± 1 kcal/mol
→ C.C=CC.COC(N)=O: activation energy 94 ± 1 kcal/mol, energy change -2 ± 1 kcal/mol


# C#CC(CC1CO1)(OC)OC
→ C=C=C(CC1CO1)OC.C=O: activation energy 45 ± 1 kcal/mol, energy change 12 ± 1 kcal/mol
→ C#CC(CC(C)=O)(OC)OC: activation energy 63 ± 2 kcal/mol, energy change -27 ± 1 kcal/mol
→ C#CC(CCC=O)(OC)OC: activation energy 70 ± 2 kcal/mol, energy change -22 ± 1 kcal/mol
→ C#C/C(=C\C1CO1)OC.CO: activation energy 74 ± 1 kcal/mol, energy change 17 ± 1 kcal/mol
→ CO[C@]12C[C@]3(CO3)C[C-]1[O+]2C: activation energy 78 ± 1 kcal/mol, energy change 36 ± 1 kcal/mol